Calculated reaction energies (gas phase, electronic energies; reactants and products apart; closed-shell steps only)

C#CC(C)(O)O.C=NC1CC=N1
  C=NC1C=CN1/C=C/C(C)(O)O   energy change -32.2 ± 0.8 kcal/mol

CC1SON=CC1=O
  CC1C(=O)C(=N)S1=O   energy change -11.5 ± 0.6 kcal/mol
  CC=S.O=C1C=NO1   energy change 25.1 ± 0.6 kcal/mol
  C[C-]1[S+]2ON=CC12O   energy change 39.9 ± 0.6 kcal/mol
  CC1S(=O)C1(O)C#N   energy change -19.0 ± 0.6 kcal/mol
  CC(=S)C(=O)CN=O   energy change 12.8 ± 0.6 kcal/mol

CC(N)CSC(=O)C(=S)Br
  C[C@H]1CSC(=O)[C@H](Br)SN1   energy change -0.3 ± 0.7 kcal/mol
  C=C(C)N.OC(=S)C(=S)Br   energy change 24.4 ± 0.7 kcal/mol
  CC(N)/C=[S+]\C(O)=C(/[S-])Br   energy change 35.1 ± 2.1 kcal/mol
  CC=N.CSC(=O)C(=S)Br   energy change 19.7 ± 0.7 kcal/mol
  NC1CSC(O)=C(Br)SC1   energy change 1.6 ± 0.7 kcal/mol